Isomers, calculated energies in eV (electronic energies, gas phase; best shapes found)

O=C1CCc2ccncc21 < O=C/C=C/c1ccncc1 < O=C=CCc1ccncc1 < O=C=C/C=C1/C=CN=CC1 < [O-]/C=C/Cc1cc#[n+]cc1
0.00, 0.90 ± 0.03, 1.14 ± 0.03, 2.14 ± 0.03, 4.05 ± 0.09